Easiest reactions found, calculated (gas phase, electronic energies; products apart; machine-learned potential, ±0.03 eV)

C#C[C@H]1C2=C(F)CN[C@H]1OC2

| product | barrier (eV) | reaction energy (eV) |
|---|---|---|
| C#CC1C=NCC(F)=C1CO | 2.21 | -1.16 |

CCSN(CC)C(N)(O)O

| product | barrier (eV) | reaction energy (eV) |
|---|---|---|
| CCSN(CC)C(N)=O.O | 1.26 | -0.51 |
| CCSN(CC)C(=O)O.N | 1.54 | -0.43 |
| CCNSCC.NC(=O)O | 1.57 | -0.42 |
| CCNSCC.N=C(O)O | 2.72 | 0.39 |